Loss of ethane, calculated barrier and reaction energy (electronic energies, gas phase; products apart; closed-shell steps only)

barrier, reaction energy in kcal/mol
CCOC(C)(CC)OC → C=C(OC)OCC.CC: 115.2 ± 0.4, 22.9 ± 0.4
CCC(O)CNC → CC.CNCC=O: 92.1 ± 0.5, 16.3 ± 0.5
CCN1CCCC=N1 → C1=CN=NCC1.CC: 83.7 ± 2.1, 26.3 ± 0.6
CC[C@H](N)[C@@H](CC)OC → CC.CC/C(N)=C\OC: 116.9 ± 0.7, 20.5 ± 0.6
CCC[SiH2]CC(=S)C(=N)CC → CC.CCC[SiH2]CC(=S)C#N: 102.2 ± 0.8, 12.3 ± 0.8